[1,3] shift of a group, calculated (electronic energies, gas phase; closed-shell steps only)

barrier, reaction energy in kJ/mol
- BCN1OC2=CCC1CC2 → BCN1[C@@H]2CCC(=O)[C@H]1C2: 4 ± 3, -332 ± 3
- CCC1=C(S)OCC1S → CC[C@@]1(C(=O)S)C[C@@H]1S: 220 ± 9, 1 ± 3
- CC(C)=C(N)SCCN → CC(C)(CCN)C(N)=S: 294 ± 9, -65 ± 3
- CNCCOC(=N)C#N → CNCCNC(=O)C#N: 224 ± 3, -64 ± 3
- OCOC(F)=C=C=S → OCOC#CC(F)=S: 273 ± 2, 66 ± 2